Computed reactions, easiest found (electronic energies, gas phase; relative to separate molecules; products apart, ions in contact; closed-shell steps only; machine-learned potential)

N=CCN=C=O.O[C@@H]1C[C@H]1OBr
  N=CC/N=C(/O)O[C@@H]1C[C@H]1OBr   reaction energy 4.2 ± 0.8 kcal/mol; Ea = 43.5 ± 0.8 kcal/mol

CC1CC(=O)C(=N)CN1C
  CC1=[N+](C)CC(N)=C([O-])C1   reaction energy 32.5 ± 0.7 kcal/mol; Ea = 61.3 ± 0.7 kcal/mol
  C[C@@H]1C[C@]2(O)CN1CC2=N   reaction energy -0.5 ± 0.7 kcal/mol; Ea = 77.6 ± 2.1 kcal/mol
  C=CCC(=O)C(=N)CNC   reaction energy 15.4 ± 0.7 kcal/mol; Ea = 79.6 ± 0.7 kcal/mol
  CN1C[C@@]2(N)C[C@@H]1CC2=O   reaction energy -5.6 ± 0.7 kcal/mol; Ea = 80.4 ± 2.1 kcal/mol
  CC(CC=O)N(C)CC#N   reaction energy 8.1 ± 0.7 kcal/mol; Ea = 97.2 ± 2.1 kcal/mol
  CC(CC(=O)C#N)N(C)C   reaction energy 9.3 ± 0.7 kcal/mol; Ea = 102.8 ± 0.8 kcal/mol

CC/N=C/[C@@]1(F)C[C@H](C)O1
  C=CC.CC/N=C/C(=O)F   reaction energy 4.2 ± 0.7 kcal/mol; Ea = 51.9 ± 0.7 kcal/mol
  CC/N=C/C1=CC(C)O1.F   reaction energy 25.1 ± 0.7 kcal/mol; Ea = 55.7 ± 0.7 kcal/mol
  C=C(F)/C=N/CC.CC=O   reaction energy 17.6 ± 0.7 kcal/mol; Ea = 61.1 ± 2.1 kcal/mol

COOC(O)O.S=C(Br)C1=CC1
  C[O-].OC(O)O/[S+]=C(\Br)C1=CC1   reaction energy 7.7 ± 2.2 kcal/mol; Ea = 26.4 ± 2.2 kcal/mol
  COO[C@@H](O)O[C@@H]1C[C@H]1C(=S)Br   reaction energy -38.7 ± 0.8 kcal/mol; Ea = 34.0 ± 0.8 kcal/mol
  COO[C@@H](O)O[C@@H]1C/C1=C(\S)Br   reaction energy -19.4 ± 0.8 kcal/mol; Ea = 38.7 ± 0.8 kcal/mol